Isomers, calculated energies in eV (electronic energies, gas phase; best shapes found; from a machine-learned potential)

N=C(Cl)C1CCSC1 < N/C(Cl)=C1\CCSC1 < C=C(CCS)C(=N)Cl < C=CC(CS)C(=N)Cl
0.00, 0.30 ± 0.02, 0.70 ± 0.02, 0.89 ± 0.02

---

CC1=NC2(CCCS2)CN1 < C/N=C(C)\N=C1/CCCS1 < C=C(/N=C1\CCCS1)NC < C=N/C(C)=N\C1CCCS1 < CC1=NC2(CCCS2)N1C < C=CC/C(S)=N\C(C)=N/C
0.00, 0.67 ± 0.03, 0.97 ± 0.03, 1.08 ± 0.03, 1.20 ± 0.03, 1.61 ± 0.03

---

N#CCC(=O)/C=C/CF < N#C[C@H]1C(=O)C[C@H]1CF ≈ N#C/C=C(O)\C=C\CF < N=C=CC(=O)/C=C/CF < N#CCC(O)=C=CCF < C=C=NC(C=C=O)CF
0.00, 0.15 ± 0.03, 0.15 ± 0.03, 0.86 ± 0.03, 1.11 ± 0.03, 1.44 ± 0.03

---

CC(=O)/C=C/CCO < C=C(O)/C=C/CCO < CC(=O)CC1CCO1 < C/C(O)=C/[C@H]1C[C@H]1O < CC(O)=C=CCCO
0.00, 0.41 ± 0.01, 0.43 ± 0.01, 0.74 ± 0.01, 1.18 ± 0.01